Easiest reactions found, calculated (gas phase, electronic energies; products apart; from a machine-learned potential, ±2 kJ/mol)

Reactions of CC(F)(S)SC1=CC1
1. CC(F)=S.S=C1CC1; energy change -4 kJ/mol   Ea = 110 kJ/mol
2. CC(=S)SC1=CC1.F; energy change 19 kJ/mol   Ea = 179 kJ/mol
3. CC(F)=S.SC1=CC1; energy change 61 kJ/mol   Ea = 198 kJ/mol
4. C=C(S)SC1=CC1.F; energy change 58 kJ/mol   Ea = 254 kJ/mol